Calculated reaction path (gas phase, electronic energies; ±0.7 kcal/mol)

O=C=C1SCC(F)S1 → C=CF.[O+]#CC(=S)[S-] (retro-[3+2] cycloaddition)

Reactant (Å):
O -2.03 -1.04 2.80
C -1.62 -0.73 1.76
C -1.28 -0.38 0.53
S -0.99 1.30 0.13
C 0.75 0.91 -0.18
C 0.82 -0.33 -1.05
F 0.64 0.02 -2.37
S -0.49 -1.51 -0.57
H 1.26 0.72 0.77
H 1.23 1.74 -0.70
H 1.79 -0.83 -0.98

Transition state (Å), 41.5 kcal/mol above it:
O -1.84 -1.14 2.74
C -1.66 -0.79 1.68
C -1.48 -0.37 0.38
S -1.36 1.30 0.20
C 1.04 0.96 -0.26
C 1.20 -0.19 -0.98
F 1.16 -0.12 -2.32
S -0.97 -1.56 -0.68
H 1.30 0.96 0.78
H 1.03 1.91 -0.79
H 1.65 -1.09 -0.61

Product (Å), at 33.2 kcal/mol:
O -2.18 -1.15 2.75
C -2.00 -0.79 1.69
C -1.78 -0.35 0.37
S -1.90 1.31 0.29
C 1.49 0.99 -0.31
C 1.63 -0.12 -1.02
F 1.47 -0.14 -2.35
S -1.43 -1.64 -0.62
H 1.64 0.95 0.76
H 1.24 1.92 -0.78
H 1.88 -1.10 -0.63

Bond lengths, start to saddle to product (Å; atoms in order): S4–C5 1.82, 2.47, 3.47; C6–S8 1.82, 2.58, 3.44


C=C(/C=C\P(C)C)CO → CP(C)C1C=C(CO)C1 (ring closure (ring of 4))

Reactant (Å):
C -1.33 1.89 0.33
C -0.77 1.36 -0.76
C -0.98 -0.03 -1.17
C -0.93 -1.12 -0.39
C 0.06 2.20 -1.68
O 1.37 1.63 -1.73
P -0.54 -1.28 1.38
C 0.26 -2.94 1.28
C 0.98 -0.26 1.55
H -1.98 1.30 0.97
H -1.16 2.93 0.60
H -1.18 -0.18 -2.22
H -1.18 -2.07 -0.86
H -0.39 2.20 -2.68
H 0.09 3.23 -1.32
H 1.87 2.10 -2.40
H 1.06 -2.96 0.54
H -0.49 -3.69 1.01
H 0.66 -3.20 2.26
H 1.53 -0.64 2.41
H 1.60 -0.31 0.66
H 0.73 0.78 1.74

Transition state (Å), 41.9 kcal/mol above it:
C -1.58 1.27 0.05
C -0.63 1.03 -0.99
C -0.70 -0.31 -1.24
C -1.29 -0.89 -0.08
C 0.27 2.06 -1.56
O 1.48 1.44 -1.99
P -0.54 -1.05 1.58
C 0.36 -2.63 1.29
C 0.91 0.07 1.51
H -2.61 1.01 -0.13
H -1.42 2.02 0.82
H -0.45 -0.84 -2.15
H -2.02 -1.70 -0.20
H -0.21 2.57 -2.40
H 0.47 2.82 -0.79
H 2.00 2.09 -2.46
H 1.03 -2.56 0.43
H -0.36 -3.43 1.11
H 0.94 -2.89 2.18
H 1.60 -0.26 2.29
H 1.42 0.04 0.55
H 0.63 1.10 1.73

Product (Å), at 5.9 kcal/mol:
C -1.49 0.99 0.02
C -0.46 1.03 -1.09
C -0.15 -0.27 -1.00
C -1.13 -0.53 0.13
C 0.01 2.15 -1.94
O 1.02 1.66 -2.80
P -0.51 -1.07 1.78
C 0.21 -2.69 1.30
C 1.04 -0.10 1.91
H -2.52 1.18 -0.29
H -1.27 1.58 0.91
H 0.54 -0.90 -1.54
H -1.96 -1.19 -0.13
H -0.84 2.55 -2.51
H 0.39 2.96 -1.30
H 1.28 2.37 -3.39
H 0.90 -2.60 0.46
H -0.59 -3.38 1.03
H 0.74 -3.12 2.14
H 1.59 -0.43 2.80
H 1.68 -0.22 1.03
H 0.81 0.96 2.03

Changing bonds at start, saddle and product (Å; atoms numbered as listed): C1–C4 3.13, 2.18, 1.57